Easiest reactions found, calculated (electronic energies, gas phase; reactants and products apart; ±0.5 kcal/mol)

Start: CC1C(=O)N1S.CP1C=CON1

| product | barrier (kcal/mol) | reaction energy (kcal/mol) |
|---|---|---|
| CC(NS)C(=O)N1OC=CP1C | 17 | -47 |
| C[C@@H]1C(=O)N1S[C@@H]1CP(C)NO1 | 28 | -26 |

Start: CC#CCNC#N

| product | barrier (kcal/mol) | reaction energy (kcal/mol) |
|---|---|---|
| C=C=C(C)N=C=N | 38 | 3 |
| C/C=C1\CN1C#N | 75 | 11 |
| C=C=C=C.N#CN | 76 | 27 |
| CC#CCN=C=N | 84 | 4 |